Lowest calculated barriers found (electronic energies, gas phase; reactants and products apart; closed-shell steps only)

# FC1=CCC(Cl)C1=S

| product | barrier (eV) | reaction energy (eV) |
|---|---|---|
| Cl.FC1=CC=CC1=S | 2.67 ± 0.03 | 0.86 ± 0.02 |
| FC1=CCC(Cl)=C1S | 2.91 ± 0.03 | 0.05 ± 0.02 |
| FC1=C(S)C(Cl)C=C1 | 3.13 ± 0.02 | 0.19 ± 0.02 |
| FC(=C=S)/C=C\CCl | 4.34 ± 0.02 | 1.35 ± 0.02 |

# CC1(O)N=CS1.S=C=NC1CO1

| product | barrier (eV) | reaction energy (eV) |
|---|---|---|
| C[C@@]1(O)SC=[N+]1/C([S-])=N\[C@H]1CO1 | 0.51 ± 0.04 | 0.35 ± 0.04 |
| C[C@@]1(O)N[C@@H](C(=S)/N=C2/CO2)S1 | 2.07 ± 0.04 | -0.17 ± 0.04 |

# C=C(N)N1C(=O)N1CC

| product | barrier (eV) | reaction energy (eV) |
|---|---|---|
| CC/N=C1\N=C(N)CO1 | 0.65 ± 0.09 | -2.27 ± 0.03 |
| C/C=N/C(=O)/N=C(/C)N | 0.89 ± 0.03 | -2.65 ± 0.03 |
| C=C(N)NC(=O)/N=C/C | 1.21 ± 0.09 | -2.40 ± 0.03 |
| C=C(N)/N=C(O)\N=C\C | 1.36 ± 0.09 | -1.63 ± 0.03 |
| CCN1N=C(N)CC1=O | 1.62 ± 0.03 | -2.33 ± 0.03 |
| C=C(N)/N=C(O)\N=C/C | 1.72 ± 0.10 | -1.60 ± 0.03 |

# OCC=C=CCO

| product | barrier (eV) | reaction energy (eV) |
|---|---|---|
| C=CC#CCO.O | 3.03 ± 0.02 | 0.46 ± 0.01 |
| C=C=CCO.C=O | 3.75 ± 0.01 | 0.84 ± 0.01 |
| O=CC=C=CCO.[H][H] | 3.98 ± 0.01 | 0.91 ± 0.01 |

# C=CNCO.CCC(C)C#N

| product | barrier (eV) | reaction energy (eV) |
|---|---|---|
| CCC(C)C(=N)C/C=N/CO | 1.24 ± 0.03 | -0.24 ± 0.03 |
| CCC(C)=C=NCCNCO | 2.28 ± 0.04 | 0.55 ± 0.03 |
| C=CNCOC(=N)C(C)CC | 2.32 ± 0.03 | -0.26 ± 0.03 |
| CCC(C)/C(CC=N)=N/CO | 3.00 ± 0.03 | -0.13 ± 0.03 |

# CCC/C(=C/P)C(=S)Cl

| product | barrier (eV) | reaction energy (eV) |
|---|---|---|
| CCC/C(C=P)=C(/S)Cl | 1.14 ± 0.03 | 0.09 ± 0.03 |
| CCCC(=C=S)C=P.Cl | 1.68 ± 0.03 | 0.75 ± 0.03 |
| CCC/C(C=P)=C(\S)Cl | 2.04 ± 0.09 | 0.04 ± 0.03 |
| CCC/C(C=S)=C/PCl | 2.45 ± 0.03 | -0.68 ± 0.03 |